Substitution at carbon, calculated (electronic energies, gas phase; relative to the pair in contact; products in contact; closed-shell steps only; from a machine-learned potential)

(reaction energy, barrier; kcal/mol)
OCCCCBr.[F-] | OCCCCF.[Br-] | -20.8 ± 0.6 | 10.2 ± 0.6
CC(Br)c1ccc(F)cc1.[F-] | CF.Fc1ccc([CH-]Br)cc1 | +40.0 ± 0.8 | 85.0 ± 0.8
CC(=O)[O-].OB(O)CCBr | CC(=O)OCCB(O)O.[Br-] | -13.4 ± 0.8 | 14.1 ± 0.8
BrCCc1ccccc1.[N-]=[N+]=[N-] | [Br-].[N-]=[N+]=NCCc1ccccc1 | -18.4 ± 0.9 | 11.9 ± 1.0
C=C[O-].N#CCCCBr | C=COCCCC#N.[Br-] | -28.4 ± 0.8 | 9.4 ± 0.8
N#CCCCBr.[C-]#N | [Br-].[C-]#[N+]CCCC#N | -19.6 ± 0.7 | 15.1 ± 0.7
COC(=O)CCBr.[CH2-]C#N | COC(=O)CCCC#N.[Br-] | -55.4 ± 0.8 | 8.4 ± 0.7
C[O-].Fc1ccc(CCBr)cc1 | COCCc1ccc(F)cc1.[Br-] | -46.9 ± 0.9 | 3.5 ± 0.9
CC(Br)C1CC1.C[O-] | COC(C)C1CC1.[Br-] | -45.1 ± 0.6 | 9.0 ± 0.6
COc1ccc(C(C)Br)cc1.[F-] | COc1ccc(C(C)F)cc1.[Br-] | -29.8 ± 0.9 | 10.4 ± 0.9
C=C(C)C(C)Br.[C-]#N | C=C(C)C(C)C#N.[Br-] | -40.6 ± 0.7 | 11.5 ± 0.6
Cc1ccc(CCBr)cc1.[F-] | Cc1ccc(CCF)cc1.[Br-] | -29.1 ± 0.8 | 6.2 ± 0.8
CC(Br)CC#N.C[S-] | CSCC(C)Br.[C-]#N | +6.3 ± 0.6 | 45.6 ± 0.6
CC(Br)c1ccc(C(F)(F)F)cc1.[N-]=[N+]=[N-] | CN=[N+]=[N-].FC(F)(F)c1ccc([CH-]Br)cc1 | +38.4 ± 1.1 | 87.9 ± 1.1
CCBr.O=N[O-] | CC[N+](=O)[O-].[Br-] | -21.9 ± 0.6 | 9.5 ± 0.6